Calculated reactions (gas phase, electronic energies; from a machine-learned potential)

C[C@H](N)[C@@]1(C)CC(=S)N1
→ C=C(C)C(C)N.N=C=S: activation energy 198 ± 3 kJ/mol  (retro-[2+2] cycloaddition)
→ C=C=S.CC(=N)C(C)N: activation energy 239 ± 3 kJ/mol  (retro-[2+2] cycloaddition)
BCC(C)(C)/C=N/CF
→ B/C=N/CF.C=C(C)C: activation energy 127 ± 3 kJ/mol
→ BCC(=C)C.C=NCF: activation energy 350 ± 9 kJ/mol
→ BCC(C)C.[C-]#[N+]CF: activation energy 368 ± 3 kJ/mol